Computed reactions and barriers (gas phase, no zero-point energy; products apart; closed-shell steps only; from a machine-learned potential)

C=CC[O:1][CH:2](CC)[CH3:3] → C=CC[OH:1].CC[CH:2]=[CH2:3] (fragmentation): broken O1–C2, C3–H4; formed O1–H4; barrier 67.8 ± 0.3 kcal/mol, ΔE = 18.8 ± 0.3 kcal/mol

C=[CH:1][CH2:2][O:3]C(C)CC → C=[C:1]=[CH2:2].CCC(C)[OH:3] (fragmentation): broken C1–H4, C2–O3; formed O3–H4; barrier 79.8 ± 0.3 kcal/mol, ΔE = 25.1 ± 0.3 kcal/mol

C[CH:4]([O:3][CH2:2]C=[CH2:1])[CH2:5]C → C[CH2:5][CH2:1]C=[CH2:2].C[CH:4]=[O:3] (loss of acetaldehyde): broken C2–O3, C4–C5; formed C1–C5; barrier 90.1 ± 0.4 kcal/mol, ΔE = 4.8 ± 0.3 kcal/mol

CC[CH:3](C)OC[CH:2]=[CH2:1] → CC[C@:3]1(C)OC[C@H:2]1[CH3:1] (rearrangement): broken C3–H4; formed C1–H4, C2–C3; barrier 92.4 ± 0.4 kcal/mol, ΔE = -4.9 ± 0.3 kcal/mol

O=C=C(Cl)[NH:1][CH2:2][Br:3] → O=C=C(Cl)[N:1]=[CH2:2].[BrH:3] (loss of hydrogen bromide): broken N1–H4, C2–Br3; formed Br3–H4; barrier 31.1 ± 0.5 kcal/mol, ΔE = 14.1 ± 0.6 kcal/mol

O=[C:1]=C(Cl)N[CH2:2]Br → [O-]/[CH:1]=C(Cl)/[NH+]=[CH:2]\Br ([1,4] hydrogen shift): broken C2–H3; formed C1–H3; barrier 42.3 ± 0.5 kcal/mol, ΔE = 16.9 ± 0.5 kcal/mol

O=C=[C:1]([Cl:2])[NH:3]CBr → O=C=[C:1]=[N:3]CBr.[ClH:2] (loss of hydrogen chloride): broken C1–Cl2, N3–H4; formed Cl2–H4; barrier 54.2 ± 0.5 kcal/mol, ΔE = 32.9 ± 0.5 kcal/mol

C/C(=C(\F)C=[O:2])[CH2:1]CN → CC(/C(F)=C\[OH:2])=[CH:1]/CN ([1,5] hydrogen shift): broken C1–H3; formed O2–H3; barrier 37.0 ± 0.6 kcal/mol, ΔE = 5.2 ± 0.6 kcal/mol

C/C([CH2:1][CH2:2][NH2:3])=[C:4](\F)C=O → CC(=[CH2:1])[CH:4](F)C=O.[CH2:2]=[NH:3] (fragmentation): broken C1–C2, N3–H5; formed C4–H5; barrier 53.0 ± 0.7 kcal/mol, ΔE = 25.9 ± 0.6 kcal/mol

C/[C:1](=C(\F)C=[O:3])[CH2:2]CN → C[C@H:1]1C(F)=C[O:3][C@H:2]1CN (rearrangement): broken C2–H4; formed C1–H4, C2–O3; barrier 69.4 ± 0.6 kcal/mol, ΔE = 5.2 ± 0.6 kcal/mol

NCC/C(=C(/F)C=[O:2])[CH3:1] → NCCC(/C(F)=C/[OH:2])=[CH2:1] ([1,5] hydrogen shift): broken C1–H3; formed O2–H3; barrier 83.6 ± 0.7 kcal/mol, ΔE = 7.8 ± 0.6 kcal/mol

C([N:2]=[CH2:1])[S:3][NH2:4] → C1[N:2]([CH3:1])[S:3]1=[NH:4] (rearrangement): broken N4–H5; formed C1–H5, N2–S3; barrier 41.8 ± 0.3 kcal/mol, ΔE = 35.1 ± 0.3 kcal/mol

C=N[CH2:1][S:2][NH2:3] → C=N[CH:1]=[S:2].[NH3:3] (loss of ammonia): broken C1–H4, S2–N3; formed N3–H4; barrier 54.0 ± 0.3 kcal/mol, ΔE = 4.4 ± 0.3 kcal/mol

C=[N:1][CH2:2]SN → [CH2-]/[NH+:1]=[CH:2]/SN ([1,2] hydrogen shift): broken C2–H3; formed N1–H3; barrier 73.5 ± 0.3 kcal/mol, ΔE = 24.6 ± 0.3 kcal/mol